Lowest calculated barriers found (electronic energies, gas phase; products apart; ±0.6 kcal/mol)

reaction, barrier, reaction energy (kcal/mol)
CC/N=C(\CPO)NC>>CCN/C(CP[O-])=[NH+]\C  20.0  13.7
CC/N=C(\CPO)NC>>C=C(/N=C/C)NC.OP  71.6  34.5
CC/N=C(\CPO)NC>>CC/N=C(\C)[NH+](C)P[O-]  75.0  13.7
CC/N=C(\CPO)NC>>CCN(P[O-])/C(C)=[NH+]\C  76.0  6.5
CC/N=C(\CPO)NC>>C.C=N/C(=C/PO)NC  82.1  28.8